Computed reactions, easiest found (gas phase, electronic energies; products apart; closed-shell steps only; from a machine-learned potential, ±2 kJ/mol)

From C=CCC(C)CCl

| product | barrier (kJ/mol) | reaction energy (kJ/mol) | kind |
|---|---|---|---|
| C=CCC(=C)C.Cl | 247 | 72 | loss of hydrogen chloride |
| C/C=C/Cl.C=CC | 254 | 100 | loss of propene |
| C=CC.C=CCCl | 256 | 107 | loss of propene |
| C[C@H]1C[C@@H](CCl)C1 | 415 | 8 |  |
| ClCC1CCCC1 | 436 | -63 |  |